Easiest reactions found, calculated (gas phase, no zero-point energy; reactants and products apart; machine-learned potential)

reaction, reaction energy, barrier (kcal/mol)
CCC(C)(F)C(F)=C=O >> C=C(CC)C(F)=C=O.F  +13.2 ± 0.6  52.7 ± 0.6
CCC(C)(F)C(F)=C=O >> C[C@@H]1[C@@](C)(F)[C@]1(F)C=O  -0.8 ± 0.6  57.6 ± 2.1
CCC(C)(F)C(F)=C=O >> CC[C@@]1(F)C[C@@]1(F)C=O  -0.2 ± 0.6  60.8 ± 2.1
CCC(C)(F)C(F)=C=O >> CC/C(F)=C(/F)C(C)=O  -15.3 ± 0.6  70.2 ± 0.6
CCC(C)(F)C(F)=C=O >> C=C(F)CC.OC#CF  +64.2 ± 0.6  80.7 ± 0.6
C=CNC[Si-]=[NH2+].CC1=NCC1=N >> C=CN(C[Si-]=[NH2+])C1(C)NCC1=N  -12.9 ± 0.8  49.7 ± 0.8
C=C/N=C(/C)F.CC(N)O >> C=C/N=C(/C)NC(C)O.F  -6.5 ± 0.7  31.4 ± 0.7
C=C/N=C(/C)F.CC(N)O >> C=CN[C@@](C)(F)N[C@H](C)O  -16.3 ± 0.7  45.2 ± 0.7
C=C/N=C(/C)F.CC(N)O >> C/C(F)=N/[C@@H](C)O[C@@H](C)N  -19.5 ± 0.7  51.6 ± 0.7
C=C/N=C(/C)F.CC(N)O >> C/C(F)=N/[C@@H](C)N[C@H](C)O  -21.2 ± 0.7  64.9 ± 0.7